Loss of ethylene, calculated barrier and reaction energy (gas phase, electronic energies; products apart; closed-shell steps only; ±0.6 kcal/mol)

barrier, reaction energy in kcal/mol
- C=CN(CC)/C(Cl)=C/O → C/C=N/C(Cl)=C/O.C=C: 53.8, 13.6
- C=NC1(CC)CCCO1 → C/N=C1/CCCO1.C=C: 55.9, 19.2
- CCN1OCCCC1=O → C=C.OC1=NOCCC1: 59.7, 30.3
- CCC1NCNCC1=O → C=C.OC1=CNCNC1: 66.3, 36.4
- CCOC/N=C/N → C=C.N/C=N/CO: 70.8, 18.0
- CCO[C@@H](ON)[C@@H](O)C=O → C=C.NO[C@H](O)[C@@H](O)C=O: 71.8, 17.9